Isomers by computed energy, kJ/mol (gas phase, no zero-point energy; best shapes found; from a machine-learned potential, ±1.4 kJ/mol)

CC(=O)C1CC=CO1  0
C=C1O[C@@H]2CC[C@H]1O2  14
C=C1OC=CCC1O  42
C=C(O)C1CC=CO1  45
C[C@]12O[C@@H]3C[C@H]1[C@H]2O3  56
C#C[C@H]1CC[C@@H](O)O1  102
O=CCCC1CC1=O  109
C=C1O[C]CCC1O  252